Isomers, calculated energies in kcal/mol (gas phase, electronic energies; best shapes found; machine-learned potential)

[SiH3]C1=COCC1 < [SiH3]/C=C1\CCO1 < OCCC#C[SiH3]
0.0, 15.9 ± 0.4, 16.9 ± 0.4

C=CC1=C(O)CCC1=O < C=C/C=C1\CCC(=O)O1 < C=CC1=CCCC(=O)O1 < C=CC#CCCC(=O)O < CC=C=C=CCC(=O)O < CC=C=C1CC1C(=O)O < C=CC#CCC=C(O)O < C=CC#CC1CC1(O)O < OC12CC=C=C(CC1)O2 < C=CC1=C=CCC1(O)O
0.0, 1.7 ± 0.4, 2.1 ± 0.4, 23.4 ± 0.4, 32.5 ± 0.4, 39.9 ± 0.4, 48.1 ± 0.4, 59.9 ± 0.4, 69.1 ± 0.4, 78.0 ± 2.0